Easiest reactions found, calculated (electronic energies, gas phase; reactants and products apart; closed-shell steps only)

C=C(CC)NCCO

| product | barrier (kcal/mol) | reaction energy (kcal/mol) | kind |
|---|---|---|---|
| CC/C(C)=N\CCO | 62.6 ± 0.6 | -5.0 ± 0.6 | [1,3] hydrogen shift |
| C=CNC(=C)CC.O | 72.5 ± 0.6 | 8.4 ± 0.6 | loss of water |
| C=C(CC)NC.C=O | 95.1 ± 0.6 | 20.0 ± 0.6 | loss of formaldehyde |

CC(/C=N/O)CNN

| product | barrier (kcal/mol) | reaction energy (kcal/mol) | kind |
|---|---|---|---|
| C[C@H]1CNN[C@H]1NO | 50.9 ± 0.6 | -2.9 ± 0.6 |  |
| CC(/C=[NH+]/[O-])CNN | 58.5 ± 0.6 | 10.4 ± 0.6 | [1,2] hydrogen shift |
| CC(C#N)CNN.O | 61.3 ± 0.6 | -33.7 ± 0.6 | loss of water |
| C[C@H]1CNN[C@@H]1NO | 72.7 ± 0.6 | -2.6 ± 0.6 |  |
| CC(C=N)/C=N/O.N | 73.0 ± 0.6 | -12.2 ± 0.6 | loss of ammonia |
| C=NN.CC/C=N/O | 97.0 ± 0.6 | 13.6 ± 0.6 |  |

CC1=C(C)N2OC2CC1

| product | barrier (kcal/mol) | reaction energy (kcal/mol) | kind |
|---|---|---|---|
| CC1=N[C@H]2CC[C@]1(C)O2 | 18.4 ± 2.1 | -50.7 ± 0.6 | [1,3] shift of a group |
| CC1=CCC(O)N=C1C | 21.7 ± 2.2 | -49.6 ± 0.6 |  |
| CC1=C(C)N(O)C=CC1 | 62.0 ± 0.6 | -6.2 ± 0.6 |  |

CPC[C@]1(O)[C@@H](C)[C@@H]1O

| product | barrier (kcal/mol) | reaction energy (kcal/mol) | kind |
|---|---|---|---|
| CPC[C@H](O)[C@@H](C)C=O | 73.5 ± 0.7 | -18.5 ± 0.6 |  |
| CP/C=C1\[C@@H](C)[C@@H]1O.O | 76.8 ± 0.6 | 24.6 ± 0.6 | loss of water |
| CPCC1=C(O)C1C.O | 83.9 ± 0.7 | 34.7 ± 0.6 | loss of water |

C[C@H]1C[C@@](C)(F)[C@H]1Cl

| product | barrier (kcal/mol) | reaction energy (kcal/mol) | kind |
|---|---|---|---|
| CC1=C[C@H](C)[C@@H]1Cl.F | 63.8 ± 0.6 | 16.8 ± 0.6 | loss of hydrogen fluoride |
| C=C1C[C@H](C)[C@@H]1Cl.F | 66.3 ± 0.6 | 17.7 ± 0.6 | loss of hydrogen fluoride |
| C[C@H]1C[C@@H](C)[C@]1(F)Cl | 86.8 ± 0.6 | -1.3 ± 0.6 |  |

ClP[C@@]12C[C@@H]1C2.O=C=C(O)C=O

| product | barrier (kcal/mol) | reaction energy (kcal/mol) | kind |
|---|---|---|---|
| O=CC(O)(C=O)P(Cl)[C@@]12C[C@@H]1C2 | 18.8 ± 0.8 | -31.5 ± 0.8 | addition |
| O=C(/C(O)=C\O)[C@H]1[C@H]2C[C@@]12PCl | 34.1 ± 0.9 | -32.1 ± 0.8 | addition |

CC(=S)C(C#N)(CF)CS

| product | barrier (kcal/mol) | reaction energy (kcal/mol) | kind |
|---|---|---|---|
| C=S.CC(=S)C(=C=N)CF | 49.0 ± 0.7 | 43.4 ± 0.7 |  |
| CC(=S)C1(CF)[C]NSC1 | 60.7 ± 0.7 | 39.2 ± 0.7 |  |
| C=C(S)C(C#N)(CF)CS | 62.5 ± 0.7 | 7.4 ± 0.7 | [1,3] hydrogen shift |
| C=C=S.N=C=C(CF)CS | 73.0 ± 0.7 | 51.8 ± 0.7 |  |

CC1(C=O)N=CCO1

| product | barrier (kcal/mol) | reaction energy (kcal/mol) | kind |
|---|---|---|---|
| C[C@]12OC=CN1[C@H]2O | 48.5 ± 0.6 | 25.1 ± 0.6 |  |
| C=O.Cc1ncco1 | 53.3 ± 0.6 | 6.3 ± 0.6 | loss of formaldehyde |
| C/C(C=O)=N\CC=O | 58.9 ± 0.6 | 4.7 ± 0.6 |  |
| C/C(C=O)=N/CC=O | 62.4 ± 0.6 | 8.6 ± 0.6 |  |
| C.O=Cc1ncco1 | 72.5 ± 0.6 | 0.9 ± 0.6 | loss of methane |
| C/C(C=O)=N/C=C\O | 75.3 ± 0.6 | 6.5 ± 0.6 |  |